Computed reactions, easiest found (electronic energies, gas phase; relative to separate molecules; products apart, ions in contact; closed-shell steps only)

Start: CC#CC(C)CC(N)=S
  C=C(N)SC(C)=C=CC   ΔE = 77 ± 3 kJ/mol, Ea = 170 ± 3 kJ/mol  ([3,3] sigmatropic shift)
  CC#CC(C)/C=C(\N)S   ΔE = 73 ± 3 kJ/mol, Ea = 242 ± 3 kJ/mol  ([1,3] hydrogen shift)
  C=C(N)S.C=CC#CC   ΔE = 172 ± 3 kJ/mol, Ea = 250 ± 3 kJ/mol
  C/C=C1/SC(=N)CC1C   ΔE = -86 ± 3 kJ/mol, Ea = 295 ± 3 kJ/mol
  C/C=C1/NC(=S)CC1C   ΔE = -119 ± 3 kJ/mol, Ea = 296 ± 3 kJ/mol
  CC1=CC(C)C=C(N)S1   ΔE = -65 ± 3 kJ/mol, Ea = 305 ± 3 kJ/mol
  CC#CC(C)/C=C(/[NH3+])[S-]   ΔE = 156 ± 3 kJ/mol, Ea = 318 ± 3 kJ/mol  ([1,3] hydrogen shift)
  CC1=C=C(C)C(N)(S)C1   ΔE = 195 ± 3 kJ/mol, Ea = 350 ± 3 kJ/mol

* * *

Start: CC1(Cl)C(=O)CCON1S
  C/C(Cl)=C(\O)CCON=S   ΔE = 89 ± 3 kJ/mol, Ea = 172 ± 3 kJ/mol
  CC(Cl)(N=S)C(=O)CCO   ΔE = -35 ± 9 kJ/mol, Ea = 186 ± 3 kJ/mol
  C/C(Cl)=[N+](\[S-])OCCC=O   ΔE = 92 ± 3 kJ/mol, Ea = 234 ± 3 kJ/mol
  CC1(Cl)C(O)=CCON1S   ΔE = 60 ± 3 kJ/mol, Ea = 328 ± 3 kJ/mol  ([1,3] hydrogen shift)

* * *

Start: BC#CS[C@@]12C[C@@H]1S2
  BC#CSC(=S)C=C   ΔE = -124 ± 2 kJ/mol, Ea = 130 ± 2 kJ/mol
  BC#CSC(=C)C=S   ΔE = -101 ± 2 kJ/mol, Ea = 141 ± 2 kJ/mol
  [BH2-]=C1[C]SC2(C=[S+]2)C1   ΔE = 89 ± 9 kJ/mol, Ea = 188 ± 3 kJ/mol  ([1,5] shift of a group)

* * *

Start: C/C=C(Cl)/C(F)=C(/C)N
  CC=C=C(F)C(C)=N.Cl   ΔE = 112 ± 3 kJ/mol, Ea = 125 ± 3 kJ/mol  (loss of hydrogen chloride)
  C[C@@H]1C(Cl)=C(F)[C@]1(C)N   ΔE = 38 ± 3 kJ/mol, Ea = 186 ± 3 kJ/mol  (ring closure (ring of 4))
  CC/C(Cl)=C(\F)C(C)=N   ΔE = -3 ± 3 kJ/mol, Ea = 273 ± 3 kJ/mol  ([1,5] hydrogen shift)
  C=C(N)/C(F)=C(/Cl)CC   ΔE = 13 ± 3 kJ/mol, Ea = 289 ± 3 kJ/mol  ([1,5] hydrogen shift)
  C=CC(Cl)=C=C(C)N.F   ΔE = 104 ± 3 kJ/mol, Ea = 351 ± 3 kJ/mol  (loss of hydrogen fluoride)

* * *

Start: OC1N=COO1
  N=C=O.O=CO   ΔE = -299 ± 2 kJ/mol, Ea = 131 ± 2 kJ/mol  (loss of formic acid)
  O=CN1OC1O   ΔE = -25 ± 2 kJ/mol, Ea = 133 ± 9 kJ/mol  ([1,3] shift of a group)
  O=CNC(=O)O   ΔE = -379 ± 2 kJ/mol, Ea = 143 ± 2 kJ/mol
  O=C/N=C\OO   ΔE = 37 ± 2 kJ/mol, Ea = 144 ± 2 kJ/mol

* * *

Start: CC[C@@](C)(C(C)=O)[C@@H](C)CCl
  C=CCCl.CC/C(C)=C(\C)O   ΔE = 142 ± 3 kJ/mol, Ea = 250 ± 3 kJ/mol
  C=C(C)C(C)(CC)C(C)=O.Cl   ΔE = 63 ± 3 kJ/mol, Ea = 262 ± 3 kJ/mol  (loss of hydrogen chloride)

* * *

Start: C=C(Br)C(=C)CC
  CCC1=C(Br)CC1   ΔE = 20 ± 2 kJ/mol, Ea = 172 ± 2 kJ/mol  (ring closure (ring of 4))
  Br.C#CC(=C)CC   ΔE = 132 ± 2 kJ/mol, Ea = 258 ± 2 kJ/mol  (loss of hydrogen bromide)
  C=C(/C=C\Br)CC   ΔE = 9 ± 2 kJ/mol, Ea = 361 ± 2 kJ/mol
  C=C1CCC1(C)Br   ΔE = 13 ± 2 kJ/mol, Ea = 434 ± 2 kJ/mol

* * *

Start: CO[C@@H]1CCC[C@]1(C)CO
  C=O.CC1(CO)CCCC1   ΔE = 46 ± 2 kJ/mol, Ea = 377 ± 9 kJ/mol  (loss of formaldehyde)
  C=O.CO[C@@H]1CCC[C@H]1C   ΔE = 82 ± 2 kJ/mol, Ea = 382 ± 2 kJ/mol  (loss of formaldehyde)

* * *

Start: B/C=C(\N)O.O/C=C1\NCO1
  B/C=C(\[NH3+])[O-].O/C=C1\NCO1   ΔE = 68 ± 3 kJ/mol, Ea = 52 ± 3 kJ/mol  (hydrogen shift, carried by another molecule)

* * *

Start: CCCC1=C(Cl)OCC1C
  CCC[C@@]1(C(=O)Cl)C[C@@H]1C   ΔE = -24 ± 3 kJ/mol, Ea = 211 ± 9 kJ/mol  ([1,3] shift of a group)
  C=C.C=C1[C@H](C)CO[C@@H]1Cl   ΔE = 111 ± 3 kJ/mol, Ea = 265 ± 3 kJ/mol  (loss of ethylene)

* * *

Start: NCC1(O)CNC1
  NC=C1CNC1.O   ΔE = 73 ± 2 kJ/mol, Ea = 335 ± 2 kJ/mol  (loss of water)
  CNCC(=O)CN   ΔE = -50 ± 2 kJ/mol, Ea = 339 ± 2 kJ/mol
  CN.O=C1CNC1   ΔE = 73 ± 2 kJ/mol, Ea = 406 ± 2 kJ/mol  (loss of methylamine)

* * *

Start: CC1CP1CCl.COP(C)NO
  C=PC(C)C[NH+](O)P(C)OC.[Cl-]   ΔE = -30 ± 4 kJ/mol, Ea = 208 ± 4 kJ/mol